Calculated reactions (gas phase, electronic energies; closed-shell steps only; from a machine-learned potential)

{
  "reactant": "C=CC(CC)C(=C)/N=N\\C",
  "reactions_kcal_mol": [
    {
      "product": "C=CC(CC)/C(C)=N\\N=C",
      "barrier": 62.7,
      "error": 0.7,
      "type": "[1,5] hydrogen shift"
    },
    {
      "product": "C=CC(CC)C(=C)[N-][NH+]=C",
      "barrier": 63.6,
      "error": 0.7,
      "type": "[1,2] hydrogen shift"
    }
  ]
}


{
  "reactant": "C=CN(C)C(Cl)=C=C=O",
  "reactions_kcal_mol": [
    {
      "product": "C[N+]1=CCC([O-])=C=C1Cl",
      "barrier": 34.9,
      "error": 0.6,
      "type": "ring closure (ring of 6)"
    },
    {
      "product": "C=C/N=C(\\Cl)C(C)=C=O",
      "barrier": 69.4,
      "error": 0.6,
      "type": "[1,3] shift of a group"
    },
    {
      "product": "CN1C(Cl)=C2CC1C2=O",
      "barrier": 76.4,
      "error": 2.2
    },
    {
      "product": "C#C.C/N=C(/Cl)C=C=O",
      "barrier": 76.5,
      "error": 0.6,
      "type": "loss of acetylene"
    }
  ]
}


{
  "reactant": "BCC(=C)CC=C",
  "reactions_kcal_mol": [
    {
      "product": "BC=C1CCCC1",
      "barrier": 62.0,
      "error": 2.1
    },
    {
      "product": "B[C@@]12CC[C@@H](C1)C2",
      "barrier": 71.0,
      "error": 2.1
    }
  ]
}


{
  "reactant": "CC/N=C(\\C)C(N)F",
  "reactions_kcal_mol": [
    {
      "product": "CC/N=C(\\C)C=N.F",
      "barrier": 41.9,
      "error": 0.6,
      "type": "loss of hydrogen fluoride"
    }
  ]
}


{
  "reactant": "C=CP(C#CC)OC",
  "reactions_kcal_mol": [
    {
      "product": "C=C=C1C(C)P1OC",
      "barrier": 48.4,
      "error": 0.6
    },
    {
      "product": "C=O.CC#C/P=C/C",
      "barrier": 53.0,
      "error": 0.6,
      "type": "loss of formaldehyde"
    },
    {
      "product": "C=CP=C=CC.C=O",
      "barrier": 53.8,
      "error": 0.6,
      "type": "loss of formaldehyde"
    },
    {
      "product": "C#C.CC=C=POC",
      "barrier": 65.2,
      "error": 0.6,
      "type": "loss of acetylene"
    },
    {
      "product": "C=CC1=POCC1C",
      "barrier": 65.9,
      "error": 0.6
    }
  ]
}


{
  "reactant": "C[C@H]1[C@@H]2CN2CO[C@]1(C)N",
  "reactions_kcal_mol": [
    {
      "product": "CC(=N)[C@@H](C)[C@@H]1CN1CO",
      "barrier": 53.3,
      "error": 0.7
    },
    {
      "product": "CC1=C(C)C2CN2CO1.N",
      "barrier": 74.5,
      "error": 0.7,
      "type": "loss of ammonia"
    },
    {
      "product": "C=C1OCN2C[C@H]2[C@@H]1C.N",
      "barrier": 81.5,
      "error": 0.7,
      "type": "loss of ammonia"
    },
    {
      "product": "C[C@H]1[C@H](C)N=CO[C@]1(C)N",
      "barrier": 91.8,
      "error": 2.1
    },
    {
      "product": "CCC1CN1COC(C)=N",
      "barrier": 97.5,
      "error": 0.7
    }
  ]
}